Calculated relative energies of isomers, eV (gas phase, electronic energies; best shapes found; ±0.02 eV)

CC1CCS/C1=C\Cl < CC1C=C(Cl)SCC1 < C=CC(C)CC(=S)Cl < C=CC(C)/C=C(\S)Cl
0.00, 0.06, 0.76, 1.04